Easiest reactions found, calculated (gas phase, no zero-point energy; reactants and products apart; closed-shell steps only)

Reactant: C=NC(CC)(CO)SN
Product: CC/C(CO)=N/C[NH2+][S-]
Barrier: 1.02 ± 0.03 eV
Reaction energy: 0.57 ± 0.03 eV

Reactant: C=NC(CC)(CO)SN
Product: C=O.CC/C(=N/C)SN
Barrier: 2.01 ± 0.03 eV
Reaction energy: 0.67 ± 0.03 eV

Reactant: C=NC(CC)(CO)SN
Product: C/N=C(/CO)SN.C=C
Barrier: 2.34 ± 0.03 eV
Reaction energy: 0.77 ± 0.03 eV

Reactant: C=NC(CC)(CO)SN
Product: CCC1(SN)COCN1
Barrier: 2.40 ± 0.03 eV
Reaction energy: -0.47 ± 0.03 eV

Reactant: C=NC(CC)(CO)SN
Product: C/C=C(/CO)SN.C=N
Barrier: 3.04 ± 0.03 eV
Reaction energy: 0.88 ± 0.03 eV

Reactant: CC(=O)S.O=C=NN=S
Product: CC(=S)OC(=O)NN=S
Barrier: 0.35 ± 0.03 eV
Reaction energy: -0.76 ± 0.03 eV

Reactant: CC(=O)S.O=C=NN=S
Product: CC(=S)O/C(O)=N\N=S
Barrier: 0.69 ± 0.03 eV
Reaction energy: 0.12 ± 0.09 eV

Reactant: CC(=O)S.O=C=NN=S
Product: CC1(S)OC(=O)N=NS1
Barrier: 0.79 ± 0.03 eV
Reaction energy: -0.80 ± 0.03 eV

Reactant: CC(=O)S.O=C=NN=S
Product: CC(=O)SC(=O)NN=S
Barrier: 1.15 ± 0.03 eV
Reaction energy: -1.06 ± 0.03 eV

Reactant: CC(=O)S.O=C=NN=S
Product: CC(=O)SN=S.N=C=O
Barrier: 1.21 ± 0.03 eV
Reaction energy: -1.04 ± 0.09 eV

Reactant: CC(=O)S.O=C=NN=S
Product: C=C(S)OC(=O)NN=S
Barrier: 1.35 ± 0.03 eV
Reaction energy: -0.37 ± 0.03 eV

Reactant: CS[Si@@H]1O[C@@H](F)C1=O
Product: CS[SiH](F)C(=O)C=O
Barrier: 1.48 ± 0.02 eV
Reaction energy: -0.98 ± 0.02 eV

Reactant: CCON(C)C#CSC
Product: CC=O.CN=C=CSC
Barrier: 0.95 ± 0.03 eV
Reaction energy: -1.70 ± 0.03 eV

Reactant: C=N[C@@H]1[C@H](C)COC1(C)C
Product: C=CCOC(C)(C)/C=N/C
Barrier: 2.36 ± 0.03 eV
Reaction energy: 0.84 ± 0.03 eV

Reactant: C=N[C@@H]1[C@H](C)COC1(C)C
Product: C=C(C)OCC(C)/C=N/C
Barrier: 2.46 ± 0.03 eV
Reaction energy: 0.55 ± 0.03 eV

Reactant: C=N[C@@H]1[C@H](C)COC1(C)C
Product: C=N[C@@H](C(=C)C)[C@H](C)CO
Barrier: 3.01 ± 0.03 eV
Reaction energy: 0.67 ± 0.03 eV

Reactant: C=N[C@@H]1[C@H](C)COC1(C)C
Product: C=NC(C(=C)C)C(C)(C)O
Barrier: 3.71 ± 0.03 eV
Reaction energy: 0.37 ± 0.03 eV

Reactant: C=N[C@@H]1[C@H](C)COC1(C)C
Product: C=N[C@@H](C(C)C)[C@H](C)C=O
Barrier: 3.83 ± 0.09 eV
Reaction energy: 0.10 ± 0.03 eV

Reactant: CPNCSN.N=CON
Product: CPNCSNC=N.NO
Barrier: 1.99 ± 0.03 eV
Reaction energy: -0.01 ± 0.03 eV

Reactant: CPNCSN.N=CON
Product: CP(NCSN)C(N)ON
Barrier: 2.04 ± 0.03 eV
Reaction energy: -0.71 ± 0.03 eV

Reactant: CPNCSN.N=CON
Product: C.NO/C=N\PNCSN
Barrier: 2.89 ± 0.03 eV
Reaction energy: -0.36 ± 0.03 eV

Reactant: CC1=CCOC1(C)F
Product: C=C1OCC=C1C.F
Barrier: 1.99 ± 0.02 eV
Reaction energy: 0.73 ± 0.02 eV

Reactant: CC1=CCOC1(C)F
Product: Cc1ccoc1C.F
Barrier: 2.02 ± 0.03 eV
Reaction energy: 0.14 ± 0.02 eV

Reactant: CC1=CCOC1(C)F
Product: C=CC(C)(F)C(C)=O
Barrier: 2.74 ± 0.02 eV
Reaction energy: 0.29 ± 0.02 eV

Reactant: CC1=CCOC1(C)F
Product: C=C(F)/C(C)=C\CO
Barrier: 3.28 ± 0.02 eV
Reaction energy: 1.01 ± 0.02 eV

Reactant: CC1=CCOC1(C)F
Product: C.Cc1ccoc1F
Barrier: 3.54 ± 0.02 eV
Reaction energy: 0.78 ± 0.02 eV

Reactant: CC1=CCOC1(C)F
Product: CC1=C[CH-][OH+]C1(C)F
Barrier: 3.59 ± 0.02 eV
Reaction energy: 3.30 ± 0.03 eV

Reactant: FC1CC2(CC2)N1
Product: C1=NC2(C1)CC2.F
Barrier: 2.01 ± 0.02 eV
Reaction energy: 0.61 ± 0.02 eV

Reactant: FC1CC2(CC2)N1
Product: C1=CC2(CC2)N1.F
Barrier: 2.18 ± 0.02 eV
Reaction energy: 1.05 ± 0.02 eV

Reactant: FC1CC2(CC2)N1
Product: NC(F)CC1=CC1
Barrier: 3.43 ± 0.02 eV
Reaction energy: 0.50 ± 0.02 eV

Reactant: FC1CC2(CC2)N1
Product: CCC1=NC(F)C1
Barrier: 3.50 ± 0.02 eV
Reaction energy: -0.66 ± 0.02 eV